[R]C#N with methanol: computed barriers against R (gas phase, no zero-point energy; relative to separate molecules; closed-shell steps only; lowest routes found; machine-learned potential, ±0.5 kcal/mol)

R = fluoromethyl: CO.N#CCF → C/N=C(\O)CF

barrier, kcal/mol
C#N.CO → C/N=C\O: 78
CC#CC#N.CO → CC#C/C(O)=N/C: 81
CO.N#CBr → C/N=C(\O)Br: 70
CO.N#CCl → C/N=C(\O)Cl: 71
CO.N#CF → C/N=C(\O)F: 63
CO.N#CCCl → C/N=C(\O)CCl: 75
CO.N#CCF → C/N=C(\O)CF: 78